Computed reactant, transition state and product (electronic energies, gas phase; ±0.6 kcal/mol)

C=C(C)C(CN)NCl → C=C(C)C(N)(Cl)CN

Start (Å)
C -1.55 1.43 1.00
C -0.98 0.38 0.41
C -1.80 -0.64 -0.33
C 0.51 0.14 0.49
C 1.15 -0.28 -0.85
N 0.98 -1.72 -1.07
N 1.20 1.26 1.14
Cl 1.38 2.62 0.05
H -2.62 1.56 0.95
H -0.98 2.16 1.55
H -1.66 -1.64 0.08
H -1.51 -0.70 -1.38
H -2.85 -0.38 -0.27
H 0.67 -0.69 1.19
H 0.68 0.25 -1.67
H 2.20 0.03 -0.83
H 1.57 -2.24 -0.44
H 1.26 -1.96 -2.01
H 2.16 0.98 1.30

Saddle point (Å), 48.3 kcal/mol above the start
C -1.56 1.42 0.93
C -1.03 0.34 0.32
C -1.85 -0.67 -0.41
C 0.43 0.21 0.32
C 1.15 -0.32 -0.90
N 1.04 -1.77 -0.96
N 1.12 0.92 1.28
Cl 1.58 3.00 0.45
H -2.63 1.58 0.91
H -0.93 2.16 1.39
H -1.70 -1.67 -0.01
H -1.58 -0.72 -1.47
H -2.91 -0.41 -0.34
H 0.75 -0.23 1.56
H 0.65 0.10 -1.78
H 2.17 0.07 -0.89
H 1.69 -2.20 -0.31
H 1.30 -2.10 -1.88
H 2.12 0.83 1.13

Product (Å), -31.2 kcal/mol from the start
C -1.59 1.28 1.14
C -0.97 0.48 0.28
C -1.73 -0.52 -0.54
C 0.55 0.55 0.15
C 1.17 -0.11 -1.08
N 1.02 -1.56 -1.03
N 1.15 0.00 1.32
Cl 1.02 2.35 -0.06
H -2.66 1.21 1.28
H -1.06 2.04 1.71
H -1.44 -1.54 -0.29
H -1.54 -0.39 -1.61
H -2.80 -0.39 -0.37
H 0.70 0.34 2.16
H 0.68 0.28 -1.97
H 2.22 0.23 -1.12
H 1.45 -1.91 -0.18
H 1.49 -1.98 -1.81
H 2.14 0.20 1.36

Bond lengths, start to saddle to product (Å; atoms in order): C4–H14 1.10, 1.35, 2.02; N7–Cl8 1.75, 2.28, 2.73; C4–Cl8 2.67, 3.01, 1.87; N7–H14 2.02, 1.24, 1.01


C=C(N)P1CCC1(C)Cl → C=C(Cl)CC/P=C(/C)N

Start (Å)
C -2.23 -0.06 -1.52
C -1.44 0.31 -0.50
N -1.04 1.63 -0.28
P -0.78 -1.07 0.51
C -0.08 -0.17 2.01
C 1.24 0.12 1.27
C 1.07 -0.92 0.15
C 1.56 -0.57 -1.23
Cl 1.81 -2.48 0.68
H -2.48 -1.09 -1.68
H -2.63 0.67 -2.22
H -1.63 2.30 -0.75
H -0.93 1.88 0.69
H 0.05 -0.90 2.81
H -0.63 0.67 2.40
H 1.22 1.11 0.82
H 2.15 0.02 1.86
H 1.11 0.36 -1.55
H 1.30 -1.35 -1.94
H 2.65 -0.46 -1.22

Saddle point (Å), 43.7 kcal/mol above the start
C -1.40 -0.08 -1.65
C -1.42 0.33 -0.29
N -1.20 1.66 -0.00
P -1.02 -1.00 0.77
C 0.01 -0.19 2.09
C 1.27 0.01 1.23
C 1.09 -0.96 0.06
C 1.30 -0.56 -1.28
Cl 1.60 -2.61 0.45
H -1.82 -1.06 -1.85
H -1.62 0.66 -2.41
H -1.63 2.32 -0.64
H -1.29 1.93 0.96
H 0.17 -0.92 2.88
H -0.38 0.72 2.55
H 1.27 1.02 0.81
H 2.21 -0.15 1.75
H -0.11 -0.31 -1.73
H 1.67 -1.29 -1.98
H 1.61 0.46 -1.44

Product (Å), 1.6 kcal/mol from the start
C -2.54 0.55 -1.60
C -1.57 0.52 -0.45
N -1.10 1.76 -0.10
P -1.13 -0.99 0.21
C 0.04 -0.47 1.55
C 1.44 -0.07 1.06
C 2.18 -1.19 0.41
C 2.56 -1.24 -0.86
Cl 2.52 -2.54 1.46
H -2.85 -0.46 -1.87
H -3.43 1.13 -1.33
H -1.67 2.55 -0.35
H -0.64 1.85 0.79
H 0.13 -1.31 2.23
H -0.39 0.35 2.14
H 1.37 0.74 0.33
H 2.03 0.29 1.91
H -2.08 1.02 -2.47
H 3.08 -2.09 -1.27
H 2.33 -0.41 -1.51

Changing bonds at start, saddle and product (Å; atoms numbered as listed): P4–C7 1.90, 2.23, 3.33; C8–H18 1.09, 1.50, 5.41; C1–H18 3.37, 1.31, 1.09


OC=C=CCCO → C=C/C=C/O.C=O (loss of formaldehyde)

Start (Å)
C -1.06 2.17 -1.05
C -0.79 0.90 -0.87
C -0.57 -0.38 -0.67
C -0.45 -1.02 0.69
O -0.16 3.19 -1.14
C 0.96 -1.54 0.93
O 1.92 -0.50 0.93
H -2.08 2.52 -1.15
H -0.43 -1.04 -1.53
H -0.71 -0.29 1.46
H -1.15 -1.85 0.76
H 0.72 2.83 -1.00
H 1.02 -2.01 1.91
H 1.21 -2.29 0.18
H 1.82 -0.01 0.11

Saddle point (Å), 38.3 kcal/mol above the start
C -0.49 1.99 -1.14
C -0.28 0.84 -0.49
C -0.92 -0.39 -0.42
C -0.71 -1.16 0.75
O 0.44 2.96 -1.30
C 1.01 -1.36 0.81
O 1.62 -0.20 0.86
H -1.45 2.29 -1.54
H -1.28 -0.88 -1.32
H -0.84 -0.61 1.68
H -1.16 -2.15 0.77
H 1.27 2.64 -0.93
H 1.04 -1.93 1.74
H 1.25 -2.00 -0.06
H 0.74 0.65 0.16

Product (Å), -1.6 kcal/mol from the start
C -0.28 1.57 -1.40
C -0.39 0.91 -0.24
C -1.25 -0.24 -0.09
C -1.39 -0.94 1.04
O 0.52 2.64 -1.65
C 1.84 -1.42 0.58
O 2.35 -0.46 1.10
H -0.85 1.29 -2.28
H -1.81 -0.54 -0.97
H -0.85 -0.66 1.94
H -2.05 -1.79 1.10
H 1.03 2.84 -0.85
H 1.64 -2.35 1.14
H 1.53 -1.41 -0.47
H 0.21 1.23 0.61

Changing bonds at start, saddle and product (Å; atoms numbered as listed): C4–C6 1.52, 1.73, 3.29; O7–H15 0.96, 1.41, 2.78; C2–H15 2.93, 1.22, 1.08